Isomers, calculated energies in kJ/mol (gas phase, no zero-point energy; best shapes found; machine-learned potential)

C[C@H]1C[C@@]2(C=N2)C1=O < C=C(C)C(=O)C1=CN1 < CC(C)=C([O-])C1=[N+]=C1
0, 120 ± 2, 191 ± 9

CN(CCO)C(=O)C=S < CN1CCOC1(O)C=S < C=NCCO/C(O)=C/S
0, 22 ± 3, 67 ± 3